Calculated reaction path (gas phase, no zero-point energy; ±0.5 kcal/mol)

CC1COCC(F)=C1O → C=C(F)/C(O)=C/C.C=O (retro-[4+2] cycloaddition)

Start (Å)
C -0.4 -0.7 -2.0
C 0.0 -0.8 -0.5
C -1.2 -0.7 0.4
O -0.9 -0.5 1.8
C -0.3 0.7 2.0
C 0.8 1.0 1.0
F 1.7 2.0 1.3
C 1.0 0.3 -0.1
O 2.0 0.4 -1.0
H -0.8 0.2 -2.2
H 0.5 -0.9 -2.6
H -1.1 -1.5 -2.2
H 0.5 -1.8 -0.3
H -1.8 -1.6 0.3
H -1.8 0.2 0.0
H -1.0 1.5 1.9
H 0.2 0.7 3.0
H 2.6 1.1 -0.6

Saddle point (Å), 48.0 kcal/mol above the start
C 0.0 -1.3 -1.8
C 0.1 -0.7 -0.4
C -1.6 -0.1 0.1
O -1.7 0.2 1.4
C 0.3 0.4 2.2
C 1.0 1.0 1.1
F 1.4 2.2 1.2
C 0.9 0.4 -0.1
O 1.3 1.2 -1.2
H -0.3 -0.5 -2.5
H 1.0 -1.6 -2.2
H -0.7 -2.1 -1.8
H 0.2 -1.5 0.4
H -2.0 -1.1 -0.2
H -1.7 0.7 -0.6
H 0.2 1.0 3.1
H 0.2 -0.6 2.3
H 1.6 2.0 -0.9

Product (Å), 25.6 kcal/mol from the start
C 0.4 -1.4 -1.8
C 0.7 -0.9 -0.4
C -2.3 -0.0 0.1
O -2.6 0.1 1.3
C 0.5 0.6 2.3
C 1.0 1.0 1.2
F 1.8 2.1 1.1
C 0.8 0.4 -0.2
O 0.8 1.3 -1.2
H 0.2 -0.7 -2.5
H 1.3 -2.0 -2.1
H -0.4 -2.1 -1.8
H 0.7 -1.5 0.4
H -2.3 -1.0 -0.5
H -2.1 0.9 -0.5
H 0.8 1.1 3.2
H -0.1 -0.3 2.4
H 1.1 2.2 -0.9

Bond lengths, start to saddle to product (Å; atoms in order): C2–C3 1.52, 1.87, 3.12; O4–C5 1.41, 2.18, 3.32


C=CCC[SiH3] → C1CC[SiH2]C1

Start (Å)
Si -1.2 1.2 -0.9
C -1.0 -0.0 0.6
C 0.4 -0.0 1.2
C 1.5 -0.6 0.3
C 1.3 -1.3 -0.8
H -2.7 1.5 -1.0
H -0.8 0.6 -2.2
H -0.5 2.4 -0.6
H -1.7 0.3 1.3
H -1.3 -1.0 0.3
H 0.7 1.0 1.4
H 0.4 -0.6 2.1
H 2.5 -0.5 0.7
H 0.3 -1.5 -1.2
H 2.1 -1.7 -1.3

Saddle point (Å), 57.5 kcal/mol above the start
Si -0.7 0.6 -1.0
C -1.1 0.0 0.8
C 0.3 -0.1 1.4
C 1.2 -0.1 0.2
C 0.8 -0.9 -0.9
H -2.1 0.8 -1.6
H 0.1 0.9 -2.3
H 0.5 1.4 -0.3
H -1.8 0.7 1.3
H -1.7 -1.0 0.7
H 0.5 0.8 2.0
H 0.4 -1.0 1.9
H 2.2 0.4 0.2
H 0.1 -1.8 -0.6
H 1.4 -1.1 -1.8

Product (Å), -24.5 kcal/mol from the start
Si -1.0 0.1 -1.1
C -1.1 0.5 0.7
C 0.1 -0.2 1.3
C 1.3 -0.0 0.3
C 0.8 -0.5 -1.1
H -2.0 -0.9 -1.5
H -1.2 1.3 -2.0
H 1.6 1.0 0.2
H -1.0 1.6 0.8
H -2.0 0.2 1.2
H 0.4 0.2 2.2
H -0.1 -1.2 1.4
H 2.2 -0.6 0.6
H 0.7 -1.6 -1.1
H 1.4 -0.2 -1.9

Changing bonds at start, saddle and product (Å; atoms numbered as listed): Si1–H8 1.48, 1.60, 3.04; Si1–C5 3.52, 2.11, 1.88; C4–H8 3.72, 1.71, 1.09